Isomers, calculated energies in kcal/mol (gas phase, electronic energies; best shapes found; ±0.6 kcal/mol)

C=C(C=N)C(Cl)OC < CO/C=C(/C=N)CCl < COC1NC=C1CCl < COC1=[NH+][CH-]C1CCl
0, 1, 20, 51